Hydrogen transfer between molecules, calculated barrier and reaction energy (electronic energies, gas phase; relative to separate molecules; products in contact; closed-shell steps only)

(barrier, reaction energy; kcal/mol)
C[Si](C)(Cl)C[N+](=O)[O-].[CH2-][S+](C)C | C[S+](C)C.C[Si](C)(Cl)C=[N+]([O-])[O-] | 6.4 ± 0.8 | -17.4 ± 0.8
CN1CPO1.COC#COC | CN1C[P-]O1.COC=C=[O+]C | 17.4 ± 0.8 | +13.5 ± 2.1
CC1NN1C.N=C(Br)C=S | CC1N=[N+]1C.N/C(Br)=C\[S-] | 29.1 ± 2.1 | +15.9 ± 2.1
CN(C)C(=O)F.NC1=C=CN=C1 | C=[N+](C)C(=O)F.NC1=C=C[N-]C1 | 33.0 ± 2.2 | +10.7 ± 2.2
C=NC=C=NS.CSC(F)(F)Cl | C=N/C=C/[N-]S.C=[S+]C(F)(F)Cl | 45.5 ± 2.2 | +34.8 ± 2.2
C=C1N=N1.OCS | CC1=N[N-]1.OC=[SH+] | 52.1 ± 2.1 | +25.8 ± 2.1
S.[N-]=[N+]=NC(=O)CBr | N=[N+]=NC(=O)CBr.[SH-] | 65.0 ± 2.1 | +63.4 ± 2.1